Computed reactions, easiest found (gas phase, electronic energies; relative to separate molecules; ±0.7 kcal/mol)

reaction, reaction energy, barrier (kcal/mol)
CC1(O)BOC1.NC#CS -> C[C@@]1(O)COB1[C@@H](S)[C]N | -22 | 9
CC1(O)BOC1.NC#CS -> C[C@@]1(O)COB1[C@@H](N)[C]S | -2 | 18
CC1(O)BOC1.NC#CS -> C[C@@]1(O)COB[C@]1(N)[C]S | -23 | 24
CC1(O)BOC1.NC#CS -> CC1(O/C(N)=C/S)BOC1 | -38 | 39